Easiest reactions found, calculated (gas phase, no zero-point energy; products apart; closed-shell steps only; from a machine-learned potential)

Start: C#CC(CS)=C(C)C
→ C=C=C=C(C)C.C=S: ΔE = +36 ± 1 kcal/mol, activation energy 50 ± 1 kcal/mol
→ C#CC1(C(C)C)CS1: ΔE = 0 ± 1 kcal/mol, activation energy 57 ± 2 kcal/mol
→ C=C1SCC1=C(C)C: ΔE = -17 ± 1 kcal/mol, activation energy 69 ± 1 kcal/mol
→ CC(C)C1=C=CSC1: ΔE = +23 ± 1 kcal/mol, activation energy 74 ± 1 kcal/mol
Start: CCC#CC(C)C#N
→ CC=C=C1C(=N)C1C: ΔE = +42 ± 1 kcal/mol, activation energy 69 ± 1 kcal/mol
→ [C-]#[N+]C(=C=CC)CC: ΔE = +20 ± 1 kcal/mol, activation energy 90 ± 1 kcal/mol
→ C=CC#CCC.[C-]#[NH+]: ΔE = +41 ± 1 kcal/mol, activation energy 93 ± 1 kcal/mol
→ CC(C#N)C=C1CC1: ΔE = +5 ± 1 kcal/mol, activation energy 104 ± 1 kcal/mol
→ C#CC(C)C#N.C=C: ΔE = +31 ± 1 kcal/mol, activation energy 112 ± 1 kcal/mol
Start: C/C(P)=C(\CN)NC=O
→ C/C(P)=C(CN)/N=C/O: ΔE = +12 ± 1 kcal/mol, activation energy 49 ± 1 kcal/mol
→ CC(=P)[C-](C[NH3+])NC=O: ΔE = +22 ± 1 kcal/mol, activation energy 53 ± 1 kcal/mol
→ C=O.CC(=P)C(=N)CN: ΔE = +36 ± 1 kcal/mol, activation energy 55 ± 1 kcal/mol
→ CC1=C(CN)NCOP1: ΔE = -7 ± 1 kcal/mol, activation energy 58 ± 1 kcal/mol
→ CC(P)/C(CN)=N/C=O: ΔE = +6 ± 1 kcal/mol, activation energy 67 ± 1 kcal/mol
→ C/C(P)=[C-]/[NH+]=C\OCN: ΔE = +64 ± 1 kcal/mol, activation energy 80 ± 1 kcal/mol
→ CC(P)=C=NC=O.CN: ΔE = +41 ± 1 kcal/mol, activation energy 121 ± 1 kcal/mol
Start: CC1CC(O)=NCO1
→ CC1CC(=O)NCO1: ΔE = -7 ± 1 kcal/mol, activation energy 37 ± 1 kcal/mol
→ C/C=C/C(O)=N\CO: ΔE = +15 ± 1 kcal/mol, activation energy 70 ± 1 kcal/mol
→ C=CC/C(O)=N\CO: ΔE = +20 ± 1 kcal/mol, activation energy 74 ± 1 kcal/mol
→ CC(C)OCN=C=O: ΔE = +5 ± 1 kcal/mol, activation energy 86 ± 1 kcal/mol
→ CC1C=C(O)NCO1: ΔE = +13 ± 1 kcal/mol, activation energy 89 ± 1 kcal/mol
Start: CC(C)(Cl)N1NC(=S)O1
→ CC(C)(Cl)N=N.O=C=S: ΔE = -44 ± 1 kcal/mol, activation energy 21 ± 2 kcal/mol
→ CC(C)(Cl)N=O.N=C=S: ΔE = -2 ± 1 kcal/mol, activation energy 47 ± 2 kcal/mol
→ CC(C)(Cl)N1N=C(S)O1: ΔE = +7 ± 1 kcal/mol, activation energy 53 ± 1 kcal/mol
→ CC(C)(Cl)N(O)N=C=S: ΔE = +1 ± 1 kcal/mol, activation energy 91 ± 1 kcal/mol
Start: CNC1C=CCC1=C=S
→ C=N.S=CC1=CC=CC1: ΔE = +5 ± 1 kcal/mol, activation energy 41 ± 1 kcal/mol
→ C/[NH+]=C/C=C\CC#C[S-]: ΔE = +36 ± 1 kcal/mol, activation energy 42 ± 1 kcal/mol
→ C=N.S=C=C1C=CCC1: ΔE = +15 ± 1 kcal/mol, activation energy 51 ± 1 kcal/mol
→ CN.S=C=C1C=CC=C1: ΔE = +8 ± 1 kcal/mol, activation energy 55 ± 1 kcal/mol
→ CNC1=C(C=S)CC=C1: ΔE = -27 ± 1 kcal/mol, activation energy 56 ± 1 kcal/mol
→ CNC1C=CC=C1C=S: ΔE = -8 ± 1 kcal/mol, activation energy 70 ± 1 kcal/mol
→ CN1[C@@H]2C(=C=S)CC[C@@H]21: ΔE = +9 ± 1 kcal/mol, activation energy 75 ± 1 kcal/mol
Start: BNOC(=O)N=S
→ [O-]C1=N[SH+]BNO1: ΔE = -11 ± 2 kcal/mol, activation energy 25 ± 2 kcal/mol
→ S/N=C1/OBNO1: ΔE = -52 ± 2 kcal/mol, activation energy 44 ± 2 kcal/mol
→ S/N=C1\OBNO1: ΔE = -52 ± 2 kcal/mol, activation energy 52 ± 2 kcal/mol
Start: C=C(CN)C(Br)CC
→ Br.C=C(/C=C/C)CN: ΔE = +18 ± 1 kcal/mol, activation energy 47 ± 1 kcal/mol
→ C=C(CN)CC(C)Br: ΔE = +1 ± 1 kcal/mol, activation energy 64 ± 1 kcal/mol
→ CC[C@@H](Br)[C@@]1(C)CN1: ΔE = +8 ± 1 kcal/mol, activation energy 77 ± 1 kcal/mol
→ C=CC(Br)CC.C=N: ΔE = +24 ± 1 kcal/mol, activation energy 106 ± 1 kcal/mol